Computed reactions and their energies (electronic energies, gas phase; closed-shell steps only; ±0.6 kcal/mol)

C=C=C/C(C)=N\OC

| product | reaction energy (kcal/mol) |
|---|---|
| C=C=CC(=C)NOC | 15.2 |
| C#C/C=C(\C)NOC | 13.1 |

* * *

CC1=NOC=COC1=N

| product | reaction energy (kcal/mol) |
|---|---|
| CC1=NC(C=O)OC1=N | -56.8 |
| CC(=C=N)N1OC1C=O | 30.1 |
| C/C(C#N)=N/O/C=C\O | -6.7 |
| C/C(C#N)=N/OCC=O | -11.3 |
| C=C1C(=N)OCC2ON12 | 5.2 |
| C=C1NOC=COC1=N | 10.2 |
| C/C(=N/O)c1ncco1 | -30.8 |